Computed reactions and their energies (electronic energies, gas phase; products apart; ±0.4 kcal/mol)

reaction, reaction energy (kcal/mol)
CC1=C2OCOC12>>C=O.CC1=CC1=O  -21.9
FC1=CPC1>>C=C(F)C=P  2.1
FC1=CPC1>>FC12CP1C2  7.1
FC1=CPC1>>FC1=CP=C1.[H][H]  59.8
FC1=CPC1>>F[PH]12C=C1C2  63.2
FC1=CPC1>>FCC1=CP1  21.6
FC1=CPC1>>FC1C=PC1  1.1
S=C1CNC2CSP12>>[S-]C1=PSCC=[NH+]C1  22.9
S=C1CNC2CSP12>>C=CNCC(=S)P=S  11.9
S=C1CNC2CSP12>>C=S.S=C1CNC=P1  31.1
S=C1CNC2CSP12>>S[C@@]12CN1[C@H]1CSP12  24.1